Easiest reactions found, calculated (gas phase, electronic energies; reactants and products apart; ±2 kJ/mol)

reaction, reaction energy, barrier (kJ/mol)
CC1(O)CCNC=N1 >> CC(=O)CCNC=N  +25  195
CC1(O)CCNC=N1 >> C=C1CCNC=N1.O  +72  269
CC1(O)CCNC=N1 >> CC1=NC(O)NCC1  +29  271
CC1(O)CCNC=N1 >> CC1=CCNC=N1.O  +69  288
CC1(O)CCNC=N1 >> C.OC1=NC=NCC1  +49  321
CC1(O)CCNC=N1 >> C=CC(C)(O)NC=N  +65  362
CC1(O)CCNC=N1 >> C.O=C1CCNC=N1  +27  370
C#CNC(C)CC#CN >> C/C=C/C#CN.C=C=N  +17  195
C#CNC(C)CC#CN >> C#CNC=C.C=C=CN  +102  272
C#CNC(C)CC#CN >> C=C=NC(C)CC#CN  -60  306
C#CNC(C)CC#CN >> C#CNC(C)CC=C=N  -44  317
CN1C(=O)C1Cl.SNCCCl >> CN(CCl)C(=O)SNCCCl  -242  183